Loss of hydrogen cyanide, calculated (gas phase, no zero-point energy; products apart; closed-shell steps only; from a machine-learned potential, ±3 kJ/mol)

reaction energy, barrier in kJ/mol
- CC#CC(=O)C=N → C#N.CC=C=C=O: +54, 170
- C=NC(O)(CC)C(=C)C → C#N.CCC(O)=C(C)C: +12, 188
- C=NSC(=O)OOCC → C#N.CCOOC(O)=S: +4, 193
- C=NC1(/C(C)=C/C)CC1 → C#N.CCC(C)=C1CC1: +56, 220
- C=NOC(F)CC(C)=N → C#N.CC(=N)CC(O)F: -107, 234
- C=NC(O)/C(F)=N/NC → C#N.CNN/C(F)=C/O: +85, 235